Isomers by computed energy, kcal/mol (electronic energies, gas phase; best shapes found; machine-learned potential)

isomer,energy
CNc1cocn1,0.0
C/N=C1/COC=N1,3.8 ± 0.5
C=NC1=NCOC1,17.1 ± 0.5
[C-]#[N+]/C(CO)=N\C,27.2 ± 0.5
C[N-]c1coc[nH+]1,38.9 ± 0.5

---

isomer,energy
CC(C)(O)/C=N/SPF,0.0
CC(C)(O)C1N(S)P1F,12.2 ± 2.1
CC(C)(O)/C(=N/S)PF,15.0 ± 2.1
CC1(C)OSNC1PF,18.6 ± 2.1
CC(C)(O)C(N=S)PF,32.3 ± 2.1

---

isomer,energy
CC#CC/C=C(\F)CCl,0.0
C/C=C1\CC1/C(F)=C\Cl,7.1 ± 0.6
CC1=CC1/C=C(\F)CCl,16.8 ± 0.6
C=C=C1C[C@H]1[C@H](F)CCl,16.9 ± 0.6

---

isomer,energy
CC1(C)C=NCC1,0.0
CC1=C(C)NCC1,2.3 ± 0.5
C=C1CCNCC1,6.7 ± 0.5
C[C@]12CCN[C@H]1C2,18.6 ± 0.5
C=NC1CC1(C)C,26.3 ± 0.5
CC1(C)[C@H]2CN[C@H]21,39.1 ± 0.5

---

isomer,energy
COC(C)(CC#N)OC,0.0
CCC(C#N)(OC)OC,6.0 ± 0.6
CCC1(OC)[C]NCO1,36.2 ± 0.6

---

isomer,energy
CSC(C)(O)CNC(C)=O,0.0
CSC(C)(CN)OC(C)=O,8.3 ± 0.7
CS[C@]1(C)CN[C@@](C)(O)O1,9.9 ± 0.7
C=C(O)OC(C)(CN)SC,37.5 ± 0.7